Computed activation energies (gas phase, electronic energies; relative to the pair in contact; ±0.6 kcal/mol)

**C=CC1C=CCC1.[NH4+]**
  C[C@H]1[C@H]2CC[C@@H]([NH3+])[C@@H]12   barrier 25.0 kcal/mol
  C[C@H]([NH3+])[C@@H]1C=CCC1   barrier 29.4 kcal/mol
  C=C[C@H]1CC[C@H]([NH3+])C1   barrier 30.6 kcal/mol
  CC[C+]1C=CCC1.N   barrier 31.4 kcal/mol
  C=C[C@H]1CCC[C@@H]1[NH3+]   barrier 35.9 kcal/mol
  [NH3+]CCC1C=CCC1   barrier 42.0 kcal/mol